Lowest calculated barriers found (electronic energies, gas phase; products apart; from a machine-learned potential, ±0.4 kcal/mol)

Reactions of CN(O)COC([SiH3])Br

| product | reaction energy (kcal/mol) | barrier (kcal/mol) |
|---|---|---|
| CN(O)COC[SiH2]Br | -32.0 | 35.2 |
| Br.CN(O)COC=[SiH2] | +39.8 | 53.7 |
| C/N=C\OC([SiH3])Br.O | -27.6 | 63.0 |
| C/N=C/OC([SiH3])Br.O | -28.6 | 63.4 |
| C=NCOC([SiH3])Br.O | -20.9 | 64.6 |

* * *

Reactions of CN1CC1(C)O

| product | reaction energy (kcal/mol) | barrier (kcal/mol) |
|---|---|---|
| CNCC(C)=O | -19.9 | 38.5 |
| [CH2-]/[N+](C)=C(\C)O | +25.4 | 43.0 |
| CC(=O)N(C)C | -32.7 | 47.5 |
| C=C(O)CNC | -7.6 | 63.5 |
| C=C1CN1C.O | +26.3 | 77.3 |
| CC1=CN1C.O | +53.0 | 85.1 |
| C.CN1CC1=O | +15.8 | 95.9 |